Calculated reaction path (electronic energies, gas phase; machine-learned potential, ±5 kJ/mol)

CC12CC=C1NO2 → CC(=O)CC=C=N

Reactant (Å):
C 0.53 0.94 1.31
C 0.25 0.03 0.16
C 0.22 0.57 -1.31
C -1.06 -0.27 -1.47
C -0.99 -0.69 -0.19
N -0.61 -1.95 0.41
O 0.79 -1.34 0.40
H 0.24 0.47 2.25
H 1.59 1.17 1.36
H -0.02 1.87 1.20
H 0.19 1.65 -1.43
H 1.02 0.15 -1.91
H -1.56 -0.65 -2.35
H -0.82 -1.92 1.41

Transition state (Å), 45 kJ/mol above it:
C 0.50 0.91 1.30
C 0.27 -0.02 0.14
C 0.30 0.54 -1.32
C -1.00 -0.24 -1.55
C -0.99 -0.68 -0.25
N -1.06 -1.93 0.33
O 0.87 -1.33 0.37
H 0.16 0.46 2.23
H 1.57 1.12 1.40
H -0.02 1.85 1.14
H 0.29 1.63 -1.43
H 1.12 0.12 -1.90
H -1.49 -0.59 -2.44
H -0.88 -1.82 1.33

Product (Å), at -384 kJ/mol:
C 0.71 0.90 1.27
C 1.12 -0.05 0.18
C 0.55 0.22 -1.20
C -0.91 -0.17 -1.29
C -1.47 -1.04 -0.48
N -1.96 -1.93 0.21
O 1.88 -0.97 0.38
H 0.94 0.48 2.24
H 1.27 1.83 1.15
H -0.35 1.15 1.20
H 0.64 1.28 -1.42
H 1.14 -0.33 -1.93
H -1.53 0.27 -2.05
H -2.39 -1.62 1.08

Bond lengths, start to saddle to product (Å; atoms in order): C2–C5 1.47, 1.48, 2.85; N6–O7 1.53, 2.02, 3.96